Computed reactant, transition state and product (electronic energies, gas phase; machine-learned potential, ±0.6 kcal/mol)

CC1CC2C1[S+]2/C=C(/[O-])F → CC1C=S(=CC(=O)F)=CC1 (ring opening)

19
reactant, positions in Å
C -0.984 -1.993 -1.180
C -0.272 -0.794 -0.585
C 0.086 -0.969 0.916
C -0.923 0.115 1.292
S -0.599 1.738 0.623
C -1.266 0.315 -0.216
H -1.826 -2.297 -0.555
H -0.299 -2.837 -1.258
H -1.364 -1.769 -2.175
H 0.542 -0.472 -1.226
H 1.111 -0.789 1.216
H -0.240 -1.939 1.290
H -1.602 0.078 2.134
H -2.240 0.439 -0.671
F 2.250 0.579 -0.205
C 2.188 1.942 -0.018
C 0.910 2.413 0.362
O 3.185 2.577 -0.188
H 0.823 3.476 0.528

19
transition state, 33.0 kcal/mol above the reactant
C -0.986 -2.210 -1.163
C -0.244 -1.107 -0.428
C -0.246 -1.281 1.103
C 0.204 0.027 1.669
S -0.491 1.272 0.691
C -0.757 0.274 -0.674
H -2.026 -2.248 -0.843
H -0.526 -3.177 -0.960
H -0.964 -2.046 -2.239
H 0.809 -1.092 -0.753
H 0.405 -2.096 1.417
H -1.264 -1.521 1.443
H 0.370 0.244 2.713
H -0.920 0.752 -1.626
F 1.985 1.433 -0.658
C 1.590 2.701 -0.271
C 0.351 2.679 0.421
O 2.292 3.626 -0.541
H -0.101 3.582 0.785

19
product, 28.2 kcal/mol relative to the reactant
C -1.111 -2.321 -1.029
C -0.154 -1.350 -0.358
C -0.315 -1.320 1.178
C 0.366 -0.059 1.656
S 0.205 0.998 0.424
C -0.356 0.084 -0.808
H -2.144 -2.050 -0.814
H -0.936 -3.335 -0.668
H -0.975 -2.319 -2.109
H 0.880 -1.646 -0.583
H 0.119 -2.206 1.636
H -1.387 -1.292 1.421
H 0.527 0.289 2.662
H -0.314 0.466 -1.814
F 1.771 2.402 -1.427
C 1.277 3.274 -0.488
C 0.468 2.615 0.481
O 1.547 4.429 -0.565
H 0.012 3.153 1.292

Changing bonds at start, saddle and product (Å; atoms numbered as listed): C4–C6 1.56, 2.54, 2.57


CC#CC#C/C=C/C → CC1=C=C=C=CC1C (ring closure (ring of 6))

16
reactant, positions in Å
C -3.117 -3.172 -1.978
C -2.291 -2.142 -1.364
C -1.598 -1.287 -0.858
C -0.810 -0.321 -0.293
C -0.098 0.529 0.202
C 0.712 1.544 0.780
C 2.020 1.392 1.029
C 2.877 2.450 1.638
H -3.884 -3.515 -1.284
H -2.509 -4.028 -2.264
H -3.609 -2.790 -2.870
H 0.224 2.480 1.025
H 2.489 0.448 0.777
H 2.303 3.350 1.848
H 3.700 2.713 0.972
H 3.323 2.098 2.570

16
transition state, 78.4 kcal/mol above the reactant
C -0.689 -1.963 -0.215
C -0.908 -0.563 -0.645
C -1.563 0.067 -1.572
C -1.199 1.291 -1.969
C -0.453 2.172 -1.458
C 0.215 1.916 -0.266
C 0.544 0.554 -0.010
C 1.005 0.207 1.384
H -0.898 -2.091 0.847
H 0.349 -2.254 -0.384
H -1.332 -2.633 -0.781
H 0.161 2.623 0.555
H 1.115 0.059 -0.796
H 0.413 0.740 2.128
H 2.052 0.482 1.522
H 0.919 -0.859 1.584

16
product, 69.2 kcal/mol relative to the reactant
C -0.541 -1.976 -0.363
C -0.638 -0.505 -0.614
C -1.683 0.054 -1.353
C -1.291 1.292 -1.496
C -0.515 2.336 -1.329
C 0.451 1.819 -0.478
C 0.477 0.365 -0.074
C 0.592 0.273 1.462
H -0.913 -2.197 0.641
H 0.489 -2.331 -0.414
H -1.158 -2.515 -1.076
H 1.201 2.449 -0.004
H 1.398 -0.073 -0.489
H -0.310 0.669 1.925
H 1.444 0.851 1.812
H 0.723 -0.760 1.778

Changing bonds at start, saddle and product (Å; atoms numbered as listed): C2–C7 6.07, 1.94, 1.51